Calculated reactions, lowest barriers found (electronic energies, gas phase; relative to separate molecules; products apart, ions in contact; closed-shell steps only)

From CCC1CCC(C)(C)C1=N
- CCCCCC(C)(C)C#N: energy change +1 ± 1 kcal/mol, activation energy 95 ± 1 kcal/mol
- CCC(=C=N)CCC(C)C: energy change +28 ± 1 kcal/mol, activation energy 99 ± 1 kcal/mol
From CC(C)/C=C\Br.NCS/C=C/F
- CC(C)=C[C@H](Br)[C@H](F)CSCN: energy change -28 ± 1 kcal/mol, activation energy 43 ± 1 kcal/mol  (addition)
- CC(C)=C[C@H](Br)[C@@H](CF)SCN: energy change -28 ± 1 kcal/mol, activation energy 43 ± 1 kcal/mol  (addition)
From C=COC(=C)CC(C)CC
- C=CCC.C=COC(=C)C: energy change +24 ± 1 kcal/mol, activation energy 61 ± 1 kcal/mol
- C#CCC(C)CC.CC=O: energy change +21 ± 1 kcal/mol, activation energy 61 ± 1 kcal/mol  (loss of acetaldehyde)
- C#C.CCC(C)CC(C)=O: energy change +19 ± 1 kcal/mol, activation energy 63 ± 1 kcal/mol  (loss of acetylene)
- C#C.C=C(O)CC(C)CC: energy change +30 ± 1 kcal/mol, activation energy 85 ± 1 kcal/mol  (loss of acetylene)
From CPC1=C(C)S1.O/C=C(\O)CCl
- CP[C@]1([C@@](O)(C=O)CCl)S[C@@H]1C: energy change -50 ± 1 kcal/mol, activation energy 17 ± 1 kcal/mol  (addition)
- CPC1=[S+]C1C.[O-]/C=C(\O)CCl: energy change +14 ± 2 kcal/mol, activation energy 29 ± 2 kcal/mol  (hydrogen transfer between molecules)
From C=C1[C@H]2C[C@@]12CN
- C=C=CC(=C)CN: energy change -21 ± 1 kcal/mol, activation energy 41 ± 1 kcal/mol
- C=C=C(C=C)CN: energy change -19 ± 1 kcal/mol, activation energy 42 ± 1 kcal/mol
- CC1=CC/C1=C\N: energy change -30 ± 1 kcal/mol, activation energy 54 ± 1 kcal/mol
- C=N.CC1=C2CC12: energy change +44 ± 1 kcal/mol, activation energy 56 ± 1 kcal/mol
- CC1=CC/C1=C/N: energy change -29 ± 1 kcal/mol, activation energy 60 ± 1 kcal/mol
- C=C1CC/C1=C\N: energy change -31 ± 1 kcal/mol, activation energy 62 ± 1 kcal/mol
- C#C[C@H]1C[C@@H]1CN: energy change -11 ± 1 kcal/mol, activation energy 78 ± 2 kcal/mol
- C#CC1(CN)CC1: energy change -12 ± 1 kcal/mol, activation energy 80 ± 2 kcal/mol
- CC1=C2CC12CN: energy change +18 ± 1 kcal/mol, activation energy 88 ± 1 kcal/mol  ([1,3] hydrogen shift)
From C=C[C@H]1CC[CH+][C@H]1CO
- [CH2+][C@@H]1[C@H]2CC[C@@H](CO)[C@@H]12: energy change -11 ± 1 kcal/mol, activation energy 6 ± 1 kcal/mol